Calculated reaction path (gas phase, electronic energies; ±3 kJ/mol)

C/C=C(\NO)C(N)CS → C=CC(=N)C(N)CS.O (loss of water)

Start (Å)
C -0.93 -0.82 -2.46
C -0.55 -0.77 -1.01
C -0.15 0.32 -0.35
N -0.16 1.63 -0.91
O 1.18 2.05 -1.28
C 0.25 0.35 1.11
N 1.62 0.88 1.20
C 0.11 -0.98 1.86
S -1.59 -1.52 2.17
H -0.56 -1.74 -2.91
H -0.50 0.01 -3.03
H -2.01 -0.81 -2.59
H -0.65 -1.69 -0.47
H -0.62 1.61 -1.81
H 1.58 2.14 -0.40
H -0.39 1.08 1.59
H 2.28 0.22 0.80
H 1.88 1.01 2.17
H 0.59 -1.79 1.31
H 0.63 -0.89 2.82
H -1.94 -0.47 2.94

Saddle point (Å), 187 kJ/mol above the start
C -0.51 -0.66 -2.33
C -0.25 -0.80 -0.91
C -0.33 0.34 -0.08
N -0.74 1.49 -0.52
O 0.76 1.83 -2.64
C 0.26 0.32 1.32
N 1.69 0.60 1.20
C -0.04 -0.96 2.10
S -1.80 -1.36 2.25
H -0.31 -1.56 -2.91
H 0.15 0.20 -2.67
H -1.52 -0.30 -2.55
H 0.21 -1.71 -0.53
H -1.15 1.42 -1.45
H 0.88 2.24 -1.77
H -0.19 1.16 1.84
H 2.17 -0.15 0.71
H 2.12 0.67 2.12
H 0.41 -1.82 1.61
H 0.41 -0.88 3.09
H -2.15 -0.23 2.88

Product (Å), -118 kJ/mol from the start
C -0.62 -1.00 -2.20
C -0.02 -0.82 -1.02
C -0.34 0.26 -0.06
N -1.09 1.27 -0.29
O 0.54 2.35 -2.70
C 0.31 0.16 1.30
N 1.77 0.21 1.13
C -0.15 -1.06 2.09
S -1.95 -1.24 2.23
H -0.33 -1.80 -2.86
H 1.01 1.53 -2.53
H -1.41 -0.34 -2.55
H 0.76 -1.52 -0.73
H -1.44 1.25 -1.25
H 0.38 2.70 -1.82
H 0.01 1.06 1.83
H 2.14 -0.71 0.92
H 2.21 0.52 1.98
H 0.19 -1.98 1.59
H 0.31 -1.04 3.08
H -2.19 0.03 2.59

Bond lengths, start to saddle to product (Å; atoms in order): C1-H11 1.09, 1.14, 3.02; N4-O5 1.45, 2.62, 3.10; O5-H11 3.18, 1.74, 0.96


CC(O)(CN)N(O)CBr → CC(=O)CN.ONCBr

Start (Å)
C 0.49 -0.34 1.48
C 0.15 -0.27 0.00
O 1.25 -0.81 -0.71
C -1.11 -1.05 -0.35
N -0.93 -2.45 -0.03
N -0.01 1.11 -0.52
O -1.16 1.68 0.12
C 1.10 1.96 -0.20
Br 1.11 3.51 -1.39
H 0.45 -1.38 1.80
H -0.25 0.23 2.04
H 1.48 0.06 1.66
H 1.07 -0.68 -1.65
H -1.94 -0.66 0.24
H -1.33 -0.84 -1.41
H -0.19 -2.85 -0.60
H -1.77 -2.97 -0.22
H -1.64 2.06 -0.62
H 1.04 2.38 0.80
H 2.02 1.43 -0.37

Saddle point (Å), 180 kJ/mol above the start
C 0.71 -0.36 1.45
C 0.20 -0.45 0.03
O 1.08 -0.88 -0.90
C -1.16 -1.13 -0.07
N -0.92 -2.54 0.24
N 0.03 0.98 -0.67
O -1.27 1.54 -0.66
C 1.00 1.95 -0.22
Br 1.11 3.41 -1.49
H 0.69 -1.36 1.86
H 0.07 0.28 2.07
H 1.73 0.00 1.48
H 0.52 0.26 -1.50
H -1.86 -0.71 0.65
H -1.55 -0.96 -1.08
H -0.23 -2.89 -0.42
H -1.77 -3.07 0.10
H -1.23 2.23 -1.34
H 0.71 2.38 0.73
H 1.98 1.47 -0.19

Product (Å), +20 kJ/mol from the start
C 1.21 -1.16 1.47
C 0.68 -1.06 0.07
O 1.27 -0.45 -0.80
C -0.67 -1.69 -0.23
N -0.99 -2.80 0.66
N -0.60 1.77 -0.61
O -1.76 2.51 -0.91
C 0.49 2.60 -0.29
Br 0.96 3.87 -1.78
H 1.46 -2.20 1.70
H 0.44 -0.87 2.18
H 2.09 -0.53 1.57
H -0.38 1.17 -1.40
H -1.39 -0.89 -0.06
H -0.68 -1.92 -1.30
H -0.52 -3.65 0.36
H -1.98 -2.99 0.64
H -1.48 3.16 -1.58
H 0.26 3.26 0.54
H 1.38 2.00 -0.15

Bond lengths, start to saddle to product (Å; atoms in order): C2-N6 1.48, 1.60, 3.18; O3-H13 0.96, 1.40, 2.38; N6-H13 2.38, 1.19, 1.01